Easiest reactions found, calculated (electronic energies, gas phase)

**C[C@]12C[C@]1(Cl)C2=C=NC#N**
- C=C(C)C(Cl)=C=C=NC#N: barrier 132 ± 9 kJ/mol; reaction energy -127 ± 3 kJ/mol
- C=C1CC(Cl)=C1/C=N/C#N: barrier 174 ± 3 kJ/mol; reaction energy -192 ± 3 kJ/mol
- C=C1CC1(Cl)C#CNC#N: barrier 198 ± 3 kJ/mol; reaction energy -6 ± 3 kJ/mol